Isomers, calculated energies in kcal/mol (electronic energies, gas phase; best shapes found; from a machine-learned potential)

| isomer | energy |
|---|---|
| C[PH](F)=C(O)C(=O)CO | 0 |
| CPC(O)(F)C(=O)CO | 5 ± 1 |
| CPC(O)(F)/C(O)=C\O | 15 ± 1 |

---

| isomer | energy |
|---|---|
| C=C1COC(=O)NC1PC | 0 |
| CPC1(CO)C=NC(=O)C1 | 6 ± 1 |
| C=C(CO)C(N=C=O)PC | 15 ± 1 |
| CP[C@H](N=C=O)[C@@]1(C)CO1 | 22 ± 1 |
| CP/C=C(/CO)COC#N | 38 ± 1 |

---

| isomer | energy |
|---|---|
| CC(C)C(=O)C(N)=C=O | 0 |
| C=C(C)/C(O)=C(/N)C=O | 2 ± 1 |
| CC(C)=C(O)C(N)=C=O | 15 ± 1 |
| C=C(C)/C(O)=C(/N)[C]O | 49 ± 1 |

---

| isomer | energy |
|---|---|
| CC1=C(N)CC(=N)C1 | 0 |
| CC1=CC(N)CC1=N | 1 ± 1 |
| CC1=CC(=N)CC1N | 1 ± 1 |
| CC1C=C(N)CC1=N | 2 ± 1 |
| CC1=C(N)CC(N)=C1 | 4 ± 1 |
| CC1=CC(N)C=C1N | 7 ± 1 |
| CC(=C=N)/C=C(\C)N | 26 ± 1 |
| Cc1[cH-]c(N)cc1[NH3+] | 47 ± 1 |

---

| isomer | energy |
|---|---|
| N#CCOC(=O)C(=O)Cl | 0 |
| O=C/C=N\C(=O)C(=O)Cl | 14 ± 1 |
| [C-]#[N+]COC(=O)C(=O)Cl | 20 ± 1 |
| O=C(Cl)C(=O)OC1C=N1 | 35 ± 1 |
| N=C[C]OC(=O)C(=O)Cl | 72 ± 1 |

---

| isomer | energy |
|---|---|
| C=NCCN=C=CSC | 0 |
| CSC#CN1CCNC1 | 3 ± 1 |
| C=NCCNC#CSC | 10 ± 1 |

---

| isomer | energy |
|---|---|
| C=C=C(Cl)C(N)(F)C(=C)C | 0 |
| C=C1C[C@]2(C)[C@@](N)(F)[C@]12Cl | 0 |
| C/C(CCC#CCl)=C(/N)F | 6 ± 1 |

---

| isomer | energy |
|---|---|
| CC1=C(N=O)C(=S)C(C)O1 | 0 |
| CC(=S)/C(N=O)=C(/C)C=O | 17 ± 1 |
| C=C(C(=C=S)N=O)C(C)O | 28 ± 1 |
| C=CC(C)(O)C(=C=S)N=O | 28 ± 1 |
| C[C@H]1O[C@@]1(C)C(=C=S)N=O | 34 ± 1 |
| C[C@@]12O[C@@H]1C[C@@H]([S-])C2=[N+]=O | 46 ± 2 |

---

| isomer | energy |
|---|---|
| CC(CO)N/C=N/N | 0 |
| CC(CO)/N=C/NN | 1 ± 1 |
| C[C@H]1CO[C@H](NN)N1 | 1 ± 1 |

---

| isomer | energy |
|---|---|
| CC(=N)/C=C/CC(C)C | 0 |
| C=C(N)/C=C/CC(C)C | 4 ± 1 |
| CC(C)CCC1CC1=N | 26 ± 1 |